[3,3] sigmatropic shift: 6 computed examples (gas phase, no zero-point energy; closed-shell steps only; ±0.6 kcal/mol)

(barrier, reaction energy; kcal/mol)
CC1[BH-](/[S+]=C/Br)C1=O → C/C=C1\BSC(Br)O1: 5.7, -60.3
FC#CCN1C=CC1 → C=C=C(F)C1C=NC1: 21.5, -28.6
N=C=CCSC=S → C=CC(=N)SC=S: 23.3, -6.8
CC(C)(C#C[SiH3])CC=S → C=CSC([SiH3])=C=C(C)C: 29.3, 5.8
C/C=N/C1(C)CN=CC(=O)N1 → C/C1=N/C(C)OC(=N)/C=N\C1: 53.2, 25.0
C=C[SiH]1NC(=C)C1=O → O=C=C1CCC=[SiH]N1: 55.9, 18.3